Calculated barriers (electronic energies, gas phase; relative to separate molecules; closed-shell steps only; machine-learned potential)

From CCC(CN)CN(C)N
  C=NCC(CC)CN.N   Ea = 294 ± 3 kJ/mol

* * *

From B/C(O)=C\C=C.O[C@]12C[C@H]1[C@H]2Cl
  C=C/C=C(/O)[BH2-][OH+]/C(C=C)=C/Cl   Ea = 157 ± 4 kJ/mol
  B/C(O)=C\CCO[C@]12C[C@H]1[C@H]2Cl   Ea = 223 ± 4 kJ/mol

* * *

From C#CC1N=C(C)C(=S)N1
  C#CC1N=C(C)C(S)=N1   Ea = 182 ± 3 kJ/mol
  C#Cc1[nH]c(C)c([S-])[nH+]1   Ea = 204 ± 3 kJ/mol
  CC1=NC=C=CSC1=N   Ea = 232 ± 3 kJ/mol
  C=C1C(=S)NC2C(=C)N12   Ea = 261 ± 3 kJ/mol
  C#Cc1nc(C)c(S)[nH]1   Ea = 293 ± 3 kJ/mol
  C=C1C2N=C(C)C(=S)N12   Ea = 320 ± 3 kJ/mol
  C#C.CC1=NC=NC1=S   Ea = 372 ± 9 kJ/mol
  C#CC1N=C([S-])C(C)=[NH+]1   Ea = 439 ± 3 kJ/mol
  C#C/C=N/C(=S)C(C)=N   Ea = 450 ± 3 kJ/mol